Calculated reaction energies (gas phase, no zero-point energy; relative to separate molecules; products apart, ions in contact; closed-shell steps only)

product, reaction energy (kJ/mol)

# CN1CC2(CCC2=O)C1
C=C.CN1CC(=C=O)C1	146 ± 3  (retro-[2+2] cycloaddition)

# C/N=C(\OC)ONCl
C/N=C(\Cl)OC.N=O	31 ± 9
C.C=NC(=O)ONCl	-4 ± 2  (loss of methane)
C/N=C/ONCl.C=O	82 ± 2  (loss of formaldehyde)

# C=CC(F)NO.N#C[C@@]12N[C@@H]1S2
C[C@H]([C@@H](F)NO)N1[C@@H]2S[C@@]21C#N	-110 ± 4  (addition)

# C=CC=C=NC.SC1CCCS1
C=C/C=C(/NC)SC1CCCS1	-128 ± 4  (addition)
C=C/C=C/[N-]C.[SH+]=C1CCCS1	126 ± 9  (hydrogen transfer between molecules)

# CN1CC1(C)CN
C=[N+](C)[C-](C)CN	87 ± 2  (ring opening)
C[NH+]1[CH-]C1(C)CN	186 ± 2  ([1,2] hydrogen shift)
CNC/C(C)=C\N	-58 ± 2
C=N.CC1CN1C	97 ± 2

# B/N=C(\C)N.FCCN=S
BN(S/N=C/CF)C(C)N	-132 ± 9  (addition)

# CC1CC(=O)C(=C=S)S1
CC1CC2=C(S1)C(=S)O2	164 ± 3  (ring closure (ring of 4))
C=CCC(=O)C(S)=C=S	84 ± 3
C=CCC(=O)C(=S)C=S	104 ± 3
CC1C=C(O)C(=C=S)S1	54 ± 3  ([1,3] hydrogen shift)
C=CSC(=C=S)C(=C)O	138 ± 3
O=C1CCCSC1=C=S	15 ± 3

# C/C(F)=C/c1ccn[nH]1
C/C(F)=C/C1C=CN=N1	140 ± 3  ([1,5] hydrogen shift)
C=C=Cc1ccn[nH]1.F	126 ± 3  (loss of hydrogen fluoride)
C=C(F)/C=C1\CC=NN1	115 ± 3  ([1,5] hydrogen shift)
C/C(F)=C/C(=N)C=C=N	122 ± 3

# O=CCNCO
OC1CNCO1	-24 ± 2
C=O.NCC=O	79 ± 2  (loss of formaldehyde)
C=NCC(O)O	3 ± 2
C=NCC=O.O	62 ± 2  (loss of water)
O=CCNC=O.[H][H]	37 ± 2  (loss of hydrogen)
CNCOC=O	-48 ± 2
C=NCO.C=O	128 ± 2  (loss of formaldehyde)

# CC1(CO)CC=C(Cl)N1
C=C(CO)CCC(=N)Cl	29 ± 3
C=C[C-](Cl)/[NH+]=C(/C)CO	196 ± 3  (ring opening)
C[C@@]12CO[C@@H](C1)[C@@H](Cl)N2	-12 ± 3
C[C@@]1(CO)C[C@H]2[C@@H](Cl)N21	154 ± 3
CC1(CO)CC=C=N1.Cl	326 ± 9  (loss of hydrogen chloride)

# O=N/C(F)=N\CC(=O)F
O=C(F)/C=N\C(F)=N/O	-48 ± 9  ([1,5] hydrogen shift)
O=C(F)/C=N/C(F)=N\O	-57 ± 9  ([1,5] hydrogen shift)
O=N[C@@]1(F)N=C[C@H](F)O1	8 ± 9

# C#C/N=C/CO
C#CNC1CO1	67 ± 2
C=CN=C=CO	-9 ± 2  ([1,5] shift of a group)